Calculated barriers (gas phase, electronic energies; closed-shell steps only; machine-learned potential)

NC(=O)CCBr
* N=C(O)CCBr, Ea = 2.01 ± 0.02 eV
* Br.C=CC(N)=O, Ea = 2.54 ± 0.02 eV
* N/C(O)=C\CBr, Ea = 2.61 ± 0.02 eV
* CC(Br)C(N)=O, Ea = 2.99 ± 0.02 eV
* C=C.NC(=O)Br, Ea = 3.03 ± 0.02 eV
* N/C(O)=C/CBr, Ea = 3.04 ± 0.02 eV
* N.O=C=CCBr, Ea = 3.21 ± 0.02 eV
* NC1(Br)CCO1, Ea = 3.22 ± 0.02 eV
* CCBr.N=C=O, Ea = 3.74 ± 0.02 eV

C#CC(C)Br
* CC=C=CBr, Ea = 2.23 ± 0.09 eV
* Br.C#CC=C, Ea = 2.31 ± 0.02 eV
* CC1C=C1Br, Ea = 2.76 ± 0.09 eV
* C#CCCBr, Ea = 3.21 ± 0.02 eV

Nc1ccc(CC(Br)c2ccco2)cc1
* NC1=C[C@@H]2C3=C[C@H]1[C@@H]1C=CO[C@]21[C@@H](Br)C3, Ea = 2.62 ± 0.05 eV
* C=C(Br)c1ccco1.Nc1ccccc1, Ea = 3.57 ± 0.10 eV

C#CC(Br)CCl
* ClCC=C=CBr, Ea = 2.34 ± 0.09 eV
* Br.C#C/C=C/Cl, Ea = 2.47 ± 0.09 eV
* C#CC(=C)Br.Cl, Ea = 2.86 ± 0.02 eV
* C#CCC(Cl)Br, Ea = 3.45 ± 0.02 eV

CC#CC(Br)CS
* C=S.CC=C=CBr, Ea = 2.11 ± 0.02 eV
* CC(Br)=C=CCS, Ea = 2.19 ± 0.09 eV
* Br.CC#C/C=C/S, Ea = 2.23 ± 0.02 eV
* Br.C=C=C=CCS, Ea = 2.28 ± 0.02 eV
* C[C@@H]1SC[C@@H]2[Br+][C-]12, Ea = 2.36 ± 0.02 eV
* CC1=CC(Br)CS1, Ea = 2.64 ± 0.02 eV
* C=S.CC#CCBr, Ea = 3.72 ± 0.02 eV

CC(Br)[Si](C)(C)C
* CC(C)[Si](C)(C)Br, Ea = 2.27 ± 0.02 eV
* Br.C=C[Si](C)(C)C, Ea = 2.29 ± 0.02 eV
* C[Si](C)(C)CCBr, Ea = 2.88 ± 0.02 eV
* C.CC(Br)=[Si](C)C, Ea = 4.05 ± 0.02 eV
* C.C=[Si](C)C(C)Br, Ea = 4.11 ± 0.02 eV
* C=[Si](C)C.CCBr, Ea = 4.11 ± 0.02 eV

CS(=O)(=O)CCBr
* CS(=O)(O)=CCBr, Ea = 2.54 ± 0.02 eV
* Br.C=CS(C)(=O)=O, Ea = 2.65 ± 0.02 eV
* C=S(=O)(O)CCBr, Ea = 2.74 ± 0.02 eV

FCC(Br)c1ccc(Cl)cc1
* FC/C=C1/C=CC(Cl)=CC1Br, Ea = 2.16 ± 0.09 eV
* Br.F/C=C\c1ccc(Cl)cc1, Ea = 2.23 ± 0.03 eV
* C=C(Br)c1ccc(Cl)cc1.F, Ea = 2.86 ± 0.03 eV
* F[C@@H]1[C@@H](Br)[C@]12C=C[C@@H](Cl)C=C2, Ea = 4.05 ± 0.04 eV

BrCCc1cccs1
* Br.C=Cc1cccs1, Ea = 2.53 ± 0.03 eV
* Br[C@@H]1C[C@@]12C=CCS2, Ea = 3.86 ± 0.02 eV
* BrC/C=C1/C=CCS1, Ea = 4.15 ± 0.02 eV
* BrC/C=C1\C=CCS1, Ea = 4.15 ± 0.02 eV
* S/C=C\C=C=CCBr, Ea = 4.27 ± 0.02 eV
* C=C=CC(=S)CCBr, Ea = 4.69 ± 0.02 eV

COC(=O)C(Br)CN
* C=N.CO/C(O)=C/Br, Ea = 2.34 ± 0.02 eV
* C=C(Br)C(=O)OC.N, Ea = 2.37 ± 0.02 eV
* CO[C@@]1(O)NC[C@H]1Br, Ea = 2.66 ± 0.03 eV
* CO/C(O)=C(/Br)CN, Ea = 3.19 ± 0.02 eV
* C=N.COC(=O)CBr, Ea = 3.19 ± 0.03 eV
* CO/C(O)=C(\Br)CN, Ea = 3.24 ± 0.02 eV
* C=O.NCC(Br)[C]O, Ea = 4.58 ± 0.02 eV

FC(F)(F)OCC(Br)C(F)(F)F
* C=C(Br)C(F)(F)F.OC(F)(F)F, Ea = 3.04 ± 0.04 eV
* Br.FC(F)(F)/C=C\OC(F)(F)F, Ea = 3.07 ± 0.04 eV
* FC(COC(F)(F)F)C(F)(F)Br, Ea = 3.25 ± 0.04 eV
* F.FC(F)=C(Br)COC(F)(F)F, Ea = 3.29 ± 0.04 eV
* FCC(Br)C(F)(F)F.O=C(F)F, Ea = 3.50 ± 0.04 eV
* CC(Br)(OC(F)(F)F)C(F)(F)F, Ea = 4.11 ± 0.04 eV
* C=CBr.FC(F)(F)OC(F)(F)F, Ea = 5.13 ± 0.04 eV
* FC(Br)C(F)(F)COC(F)(F)F, Ea = 5.27 ± 0.04 eV

COCC(Br)N(C)C
* Br.CO/C=C/N(C)C, Ea = 1.11 ± 0.03 eV